Calculated relative energies of isomers, eV (gas phase, no zero-point energy; best shapes found; from a machine-learned potential)

C/C=C1/CCC(=O)C1 < C/C=C1\CCC(=O)C1 < C=C(O)CCC#CC
0.00, 0.02 ± 0.01, 1.59 ± 0.01

CCC1=CC2=NCSC12 < C=N/C=C/C(=C=S)CC < C=NC1C=C(CC)C1=S < CCC1=C2SCNC2=C1
0.00, 0.07 ± 0.03, 0.24 ± 0.03, 1.61 ± 0.03